Calculated reactions, lowest barriers found (gas phase, electronic energies; reactants and products apart; closed-shell steps only)

From C=C(F)C(C)C(=O)S

| product | barrier (kcal/mol) | reaction energy (kcal/mol) |
|---|---|---|
| C=C(F)C(C)C(O)=S | 32 ± 1 | 3 ± 1 |
| C/C=C(/C)F.O=C=S | 33 ± 1 | -10 ± 1 |
| C=C(F)/C(C)=C(\O)S | 70 ± 1 | 11 ± 1 |
| C=C(F)CC.O=C=S | 70 ± 1 | -8 ± 1 |
| C#CC(C)C(=O)S.F | 76 ± 1 | 27 ± 1 |

From CCN1CN1.NC#C/C=C\O

| product | barrier (kcal/mol) | reaction energy (kcal/mol) |
|---|---|---|
| CCN1NC1C(N)=C=CCO | 72 ± 1 | -20 ± 1 |

From CB1SC=CCC1N

| product | barrier (kcal/mol) | reaction energy (kcal/mol) |
|---|---|---|
| CB1C=CC=CS1.N | 54 ± 1 | -5 ± 1 |
| C=CCSB(C)C=N | 56 ± 1 | 20 ± 1 |
| CB(N)C1CC=CS1 | 83 ± 1 | -18 ± 1 |
| C/C=C\SB(C)C=N | 101 ± 1 | 17 ± 1 |

From N=C(O)C(F)=C=C=S

| product | barrier (kcal/mol) | reaction energy (kcal/mol) |
|---|---|---|
| N=C([O-])/C(F)=C/C#[S+] | 35 ± 1 | 26 ± 1 |
| NC(=O)C(F)=C=C=S | 37 ± 1 | -11 ± 1 |
| OC1=NC1(F)C=C=S | 47 ± 2 | 18 ± 1 |
| N=C1OC(S)=C=C1F | 60 ± 1 | 28 ± 1 |
| OC1=C(F)C#CSN1 | 62 ± 1 | 52 ± 1 |
| FC#CC=S.N=C=O | 65 ± 1 | 26 ± 1 |
| N#CC(F)=C=C=S.O | 70 ± 1 | 16 ± 1 |
| FC=C=C=S.N=C=O | 82 ± 1 | 6 ± 1 |